Calculated barriers (gas phase, electronic energies; relative to separate molecules; closed-shell steps only)

From C[C@H]1CCN[C@]1(N)C(=S)Cl
* C=CCCN/C(N)=C(/S)Cl, barrier 37.3 ± 0.7 kcal/mol
* CC(CCN)C(=N)C(=S)Cl, barrier 50.6 ± 0.7 kcal/mol
* C[C@H]1CCN2[C@]1(N)[C@@]2(S)Cl, barrier 53.0 ± 0.7 kcal/mol
* C=NC(N)(C(=S)Cl)C(C)C, barrier 109.9 ± 0.7 kcal/mol


From ClC1=NC1(Cl)Cl.OC/N=C\S
* Cl.S/C=N\COC1=NC1(Cl)Cl, barrier 34.6 ± 0.8 kcal/mol
* O/C=N/[C@H](S)[C@]1(Cl)NC1(Cl)Cl, barrier 34.9 ± 0.8 kcal/mol  (addition)


From C/C=C(\N)OC.O=C1NSCO1
* COC(=N)[C@H](C)[C@@]1(O)NSCO1, barrier 15.0 ± 0.8 kcal/mol  (addition)


From OCSCF.OOC1=NC1
* OOC1(OCSCF)CN1, barrier 37.5 ± 0.7 kcal/mol  (addition)


From N/C=N/CPN.NC#CC=S
* NC=C=CSP(N)C/N=C/N, barrier 29.7 ± 0.8 kcal/mol  (addition)
* N/C=N/C[P-]N.NC#CC=[SH+], barrier 33.5 ± 2.1 kcal/mol  (hydrogen transfer between molecules)
* NC#CC(S)P(N)C/N=C/N, barrier 43.7 ± 0.8 kcal/mol  (addition)


From CCCC/C(=N/C(C)=O)SC
* C=S.CCCC/C=N/C(C)=O, barrier 76.8 ± 0.8 kcal/mol


From C[C@]1(N)CC[C@@H]1O
* CCC(O)C(C)=N, barrier 64.3 ± 2.1 kcal/mol
* C=C(C)N.C=CO, barrier 70.2 ± 2.1 kcal/mol  (retro-[2+2] cycloaddition)
* CC1([NH3+])CC[C-]1O, barrier 73.9 ± 0.5 kcal/mol  ([1,3] hydrogen shift)
* CCC(C)(N)C=O, barrier 77.3 ± 0.5 kcal/mol
* CC(N)CCC=O, barrier 77.5 ± 0.5 kcal/mol


From ON1C2=NCOC1CC2
* C=N/C(CCC=O)=N/O, barrier 25.7 ± 0.6 kcal/mol
* C=N/C(CCC=O)=N\O, barrier 27.1 ± 0.6 kcal/mol
* [O-][NH+]1C2=NCOC1CC2, barrier 93.0 ± 0.7 kcal/mol  ([1,2] hydrogen shift)